Loss of water, calculated barrier and reaction energy (gas phase, no zero-point energy; products apart; closed-shell steps only; ±0.02 eV)

(barrier, reaction energy; eV)
C/C=C(/[SiH3])C(C)O | C=C/C([SiH3])=C\C.O | 3.00 | +0.62
COCC(C)(O)Br | CO/C=C(/C)Br.O | 3.57 | +0.78
CCP(C)[C@H](C)[C@](N)(O)OC | CCP(C)/C(C)=C(\N)OC.O | 2.43 | +0.77
CN[C@H]1O[C@@H]1CO | C=C([O-])/C=[NH+]/C.O | 3.77 | +0.32
C/N=C(CO)/N=N/C(C)(O)S | C/N=C(CO)/N=N/C(C)=S.O | 1.57 | +0.80